[R]CP(=O)(OC)OC (loss of formaldehyde): computed barriers for 5 substituents R (gas phase, no zero-point energy; products apart; closed-shell steps only; lowest routes found; from a machine-learned potential, ±0.02 eV)

R = fluoro: COP(=O)(CF)OC → C=O.CO[PH](=O)CF

R,barrier / eV,reaction energy / eV
methyl,4.12,2.00
fluoro,4.14,2.00
H,4.15,1.99
fluoromethyl,4.18,2.00
difluoromethyl,4.23,2.03